Calculated reaction path (gas phase, no zero-point energy; machine-learned potential, ±0.02 eV)

C=C1OC1(CS)NC → C=C(O)/C(CS)=N/C

Start (Å)
C -1.76 1.03 2.17
C -0.97 0.88 1.12
O -0.51 1.60 0.07
C -0.11 0.11 0.27
C 1.36 0.01 0.60
S 2.48 0.76 -0.62
N -0.67 -0.84 -0.58
C -0.09 -1.03 -1.91
H -2.24 1.97 2.36
H -1.91 0.20 2.84
H 1.53 0.56 1.52
H 1.63 -1.03 0.77
H 2.77 -0.36 -1.29
H -1.67 -0.74 -0.61
H 0.86 -1.55 -1.83
H 0.06 -0.08 -2.44
H -0.77 -1.65 -2.48

Saddle point (Å), 0.34 eV above the start
C -1.44 0.17 2.26
C -1.07 0.85 1.15
O -1.31 2.02 0.68
C -0.13 0.20 0.17
C 1.28 0.12 0.63
S 2.68 -0.35 -0.42
N -0.64 -0.09 -0.99
C -0.05 -0.43 -2.28
H -2.12 0.61 2.98
H -1.07 -0.83 2.43
H 1.50 1.12 0.99
H 1.27 -0.50 1.52
H 2.49 -1.68 -0.36
H -1.63 0.14 -1.02
H 0.89 -0.94 -2.14
H 0.12 0.48 -2.85
H -0.75 -1.06 -2.80

Product (Å), -1.29 eV from the start
C -1.14 -0.55 2.14
C -1.25 -0.03 0.92
O -2.45 0.29 0.40
C -0.11 0.22 -0.00
C 1.28 -0.11 0.46
S 1.76 -1.81 -0.00
N -0.45 0.68 -1.15
C 0.51 0.93 -2.20
H -2.02 -0.72 2.74
H -0.18 -0.82 2.56
H 2.01 0.53 -0.02
H 1.37 0.02 1.53
H 0.70 -2.40 0.56
H -2.25 0.62 -0.49
H 1.55 0.74 -1.93
H 0.41 1.96 -2.52
H 0.26 0.29 -3.05

Changing bonds at start, saddle and product (Å; atoms numbered as listed): O3-C4 1.56, 2.23, 2.38; N7-H14 1.01, 1.01, 1.92; O3-H14 2.70, 2.56, 0.97